Loss of hydrogen bromide: 12 computed examples (gas phase, electronic energies; closed-shell steps only)

barrier in kJ/mol
CCNOC(O)(Br)Br>>Br.CCNOC(=O)Br  82 ± 3
NC1=NN(Br)CC(F)C1>>Br.N=C1CC(F)CN=N1  118 ± 3
OC(Br)CC1CC1>>Br.O=CCC1CC1  127 ± 2
OC(Br)COC(F)(F)F>>Br.O=CCOC(F)(F)F  151 ± 3
C=CCC(Cl)(Br)/C(O)=C/CCl>>Br.C=C/C=C(Cl)/C(O)=C/CCl  158 ± 3
OC(Br)CC1CC1>>Br.O/C=C/C1CC1  169 ± 2
NC1=CCC(=O)C1Br>>Br.NC1=CC(=O)C=C1  169 ± 2
CC/C=C(/N)CBr>>Br.C=C(N)/C=C/C  173 ± 2
OCCBr>>Br.CC=O  235 ± 1
C=C(F)[Si](O)(Br)CSS>>Br.C=C(F)[Si]1([O-])C[S+]1S  248 ± 3
OC(S)CBr>>Br.SC1CO1  263 ± 1
OC(CCl)CBr>>Br.O=CCCCl  270 ± 2